Isomers by computed energy, eV (electronic energies, gas phase; best shapes found; from a machine-learned potential, ±0.02 eV)

| isomer | energy |
|---|---|
| N=C=CC(=O)C(F)F | 0.00 |
| FC(F)c1ccno1 | 0.19 |
| F/C=C1\ON=CC1F | 1.51 |